Loss of isocyanic acid: 5 computed examples (electronic energies, gas phase; products apart; closed-shell steps only; from a machine-learned potential, ±0.02 eV)

(barrier, reaction energy; eV)
C=CC#CC(N)=O | C#CC=C.N=C=O | 3.08 | +0.68
N=CNCC(N)=O | N=C=O.[CH2-][NH2+]C=N | 3.81 | +4.03
CC1(CC(N)=O)COC1 | CC1(C)COC1.N=C=O | 3.73 | +0.69
N#COC1(Cl)CN=C1Br | ClC1=CN=C1Br.N=C=O | 2.25 | +0.90
CCC1(OC#N)CN1 | CCC1=CN1.N=C=O | 2.29 | +1.39